Calculated start, saddle point and product (gas phase, no zero-point energy; ±0.7 kcal/mol)

CS(=O)(=O)CO[SiH2]CN → C[SH]1(=O)CO[SiH](CN)O1

20
reactant, positions in Å
C 1.016 0.936 -0.088
O -0.315 1.342 -0.155
Si -1.612 0.449 -0.677
S 1.289 -0.212 1.261
C 0.802 0.691 2.695
O 2.696 -0.477 1.323
O 0.353 -1.294 1.095
C -1.193 -0.664 -2.120
N 0.014 -1.477 -1.922
H 1.655 1.799 0.090
H 1.347 0.382 -0.969
H -2.187 -0.315 0.443
H -2.591 1.456 -1.123
H 0.895 -0.004 3.526
H -0.230 1.007 2.573
H 1.468 1.538 2.828
H -1.042 -0.021 -2.992
H -2.101 -1.248 -2.328
H -0.001 -1.946 -1.025
H 0.089 -2.186 -2.636

20
transition state, 55.7 kcal/mol above the reactant
C 1.344 1.266 -0.070
O 0.372 1.250 -1.036
Si -0.907 0.229 -0.612
S 0.789 0.087 1.266
C 0.073 0.420 2.872
O 2.019 -0.583 1.636
O -0.081 -0.918 0.424
C -1.104 -0.838 -2.134
N 0.128 -1.526 -2.524
H 1.496 2.239 0.400
H 2.276 0.812 -0.407
H -0.618 1.092 0.874
H -2.311 0.636 -0.359
H 0.608 -0.177 3.603
H -0.986 0.191 2.812
H 0.204 1.485 3.051
H -1.406 -0.164 -2.943
H -1.966 -1.504 -1.969
H 0.455 -2.113 -1.769
H -0.028 -2.127 -3.321

20
product, 30.1 kcal/mol relative to the reactant
C 1.086 1.341 -0.342
O -0.090 1.584 -1.087
Si -1.118 0.317 -0.898
S 0.660 0.642 1.330
C 0.010 -0.077 2.869
O 2.068 0.394 1.652
O -0.560 -0.267 0.551
C -0.953 -1.007 -2.187
N 0.404 -1.564 -2.122
H 1.593 2.281 -0.136
H 1.744 0.632 -0.841
H 0.063 1.842 1.639
H -2.499 0.809 -0.787
H 0.223 -1.142 2.882
H -1.063 0.098 2.922
H 0.538 0.420 3.679
H -1.090 -0.526 -3.158
H -1.760 -1.743 -2.088
H 0.552 -2.027 -1.236
H 0.548 -2.254 -2.845

Changing bonds at start, saddle and product (Å; atoms numbered as listed): Si3-H12 1.47, 1.74, 3.19; Si3-O7 3.17, 1.75, 1.66; S4-H12 3.57, 1.77, 1.38


COC(=N)C#CON1CC1 → C1=NC1.COC(=N)C=C=O

18
reactant, positions in Å
C -0.793 -0.653 3.728
O -1.093 -0.757 2.335
C -0.150 -0.267 1.520
N 0.924 0.252 1.967
C -0.516 -0.403 0.139
C -0.804 -0.519 -1.030
O -1.121 -0.647 -2.275
N -0.260 0.081 -3.254
C 1.149 0.146 -2.857
C 0.280 1.341 -2.735
H -1.657 -1.068 4.236
H -0.639 0.386 4.006
H 0.106 -1.217 3.966
H 1.506 0.560 1.197
H 1.416 -0.341 -1.930
H 1.830 0.019 -3.683
H -0.006 1.617 -1.729
H 0.291 2.131 -3.468

18
transition state, 12.3 kcal/mol above the reactant
C -0.232 -1.144 3.509
O -0.774 -0.855 2.217
C 0.091 -0.302 1.354
N 1.301 -0.065 1.673
C -0.537 -0.033 0.090
C -1.326 -0.297 -0.859
O -1.823 -0.364 -1.946
N -0.277 0.199 -3.228
C 0.785 0.485 -2.384
C -0.045 1.606 -2.877
H -1.064 -1.538 4.082
H 0.163 -0.241 3.966
H 0.566 -1.877 3.428
H 1.794 0.371 0.904
H 0.562 0.294 -1.268
H 1.773 0.151 -2.671
H -0.704 2.042 -2.136
H 0.214 2.232 -3.719

18
product, -50.2 kcal/mol relative to the reactant
C -1.677 -1.126 2.857
O -1.785 -1.151 1.435
C -0.730 -0.631 0.770
N 0.289 -0.179 1.377
C -0.953 -0.671 -0.674
C -2.070 -1.174 -1.167
O -3.044 -1.610 -1.613
N 2.007 0.905 -1.322
C 2.786 1.106 -2.284
C 2.236 2.356 -1.804
H -2.602 -1.558 3.223
H -1.560 -0.104 3.209
H -0.822 -1.711 3.186
H 0.968 0.163 0.704
H -0.206 -0.297 -1.356
H 3.413 0.539 -2.952
H 2.814 2.984 -1.141
H 1.404 2.819 -2.313

Bond lengths, start to saddle to product (Å; atoms in order): O7-N8 1.49, 2.09, 5.65; C9-H15 1.08, 1.15, 3.43; C5-H15 2.83, 1.78, 1.08


C[C@H]1CCC(=O)[C@@H]1OC#N → CC1=CC(=O)CC1.N=C=O (loss of isocyanic acid)

19
reactant, positions in Å
C 1.539 0.124 1.514
C 0.565 -0.219 0.407
C -0.716 -0.934 0.866
C -1.671 -0.831 -0.327
C -1.249 0.439 -1.041
O -1.735 0.927 -2.025
C -0.016 0.986 -0.312
O 0.883 1.698 -1.185
C 1.390 0.971 -2.126
N 1.876 0.327 -2.961
H 1.054 0.739 2.274
H 1.907 -0.781 1.997
H 2.397 0.671 1.128
H 1.056 -0.845 -0.345
H -1.128 -0.407 1.730
H -0.519 -1.959 1.171
H -1.522 -1.653 -1.030
H -2.727 -0.804 -0.072
H -0.337 1.744 0.406

19
transition state, 31.0 kcal/mol above the reactant
C 1.448 0.180 1.641
C 0.476 0.023 0.487
C -0.688 -0.979 0.621
C -1.644 -0.596 -0.512
C -1.413 0.894 -0.677
O -2.201 1.737 -1.028
C -0.019 1.159 -0.198
O 0.736 1.091 -2.164
C 1.383 0.069 -2.082
N 1.897 -0.937 -1.689
H 0.932 0.551 2.526
H 1.900 -0.779 1.886
H 2.246 0.875 1.387
H 1.160 -0.509 -0.378
H -1.169 -0.843 1.591
H -0.339 -2.006 0.557
H -1.344 -1.083 -1.443
H -2.691 -0.812 -0.328
H 0.375 2.161 -0.132

19
product, -22.5 kcal/mol relative to the reactant
C 1.357 0.109 2.086
C 0.242 0.218 1.106
C -0.641 -0.968 0.804
C -1.634 -0.464 -0.247
C -1.258 0.995 -0.481
O -1.796 1.746 -1.261
C -0.111 1.301 0.393
O 1.050 -0.115 -4.340
C 1.238 -0.209 -3.196
N 1.510 -0.438 -2.033
H 0.964 -0.114 3.078
H 2.016 -0.715 1.813
H 1.942 1.025 2.141
H 1.214 0.171 -1.286
H -1.132 -1.306 1.719
H -0.035 -1.801 0.445
H -1.562 -1.004 -1.189
H -2.670 -0.513 0.081
H 0.353 2.276 0.435

Bond lengths, start to saddle to product (Å; atoms in order): C2-H14 1.10, 1.22, 2.58; C7-O8 1.44, 2.11, 5.08; N10-H14 2.98, 1.56, 1.01